Loss of acetaldehyde, calculated barrier and reaction energy (gas phase, no zero-point energy; products apart; closed-shell steps only; ±0.5 kcal/mol)

barrier, reaction energy in kcal/mol
CCOCC=C(C)C>>C=CC(C)C.CC=O  48  +5
C[C@@H](O)O[C@@H](N)C(=N)C(=N)F>>CC=O.N=C(F)C(=N)C(N)O  50  +14
C/C=C(/F)OC(C)=O>>C=CC(=O)F.CC=O  53  +12
C=COC(=C)CF>>C#CCF.CC=O  61  +23
FC1(F)OCCO1>>CC=O.O=C(F)F  74  +8
CC(O)CSCC=N>>CC=O.CSCC=N  92  +14